Calculated reactions, lowest barriers found (gas phase, electronic energies; products apart)

C=CC(C(=O)O)C(=O)O

| product | barrier (kJ/mol) | reaction energy (kJ/mol) |
|---|---|---|
| C=CC=C(O)O.O=C=O | 131 ± 2 | +49 ± 2 |
| C/C=C/C(=O)O.O=C=O | 171 ± 2 | -56 ± 2 |
| C/C=C\C(=O)O.O=C=O | 173 ± 2 | -49 ± 2 |
| C=CC(C(=O)O)=C(O)O | 260 ± 2 | +15 ± 2 |

O=C(O)C(C(=O)O)C1CC1

| product | barrier (kJ/mol) | reaction energy (kJ/mol) |
|---|---|---|
| O=C=O.OC(O)=CC1CC1 | 131 ± 2 | +67 ± 2 |
| O=C(O)C(=C(O)O)C1CC1 | 283 ± 2 | +29 ± 2 |
| O=C(O)C1CCCOC1=O | 302 ± 2 | -48 ± 2 |
| O.O=C=C(C(=O)O)C1CC1 | 310 ± 2 | +121 ± 2 |
| C1=CC1.O=C(O)C=C(O)O | 340 ± 2 | +239 ± 2 |

O=C(O)C(C(=O)O)C(F)F

| product | barrier (kJ/mol) | reaction energy (kJ/mol) |
|---|---|---|
| O=C=O.OC(O)=CC(F)F | 140 ± 3 | +55 ± 3 |
| O=C(O)C(=C(O)O)C(F)F | 260 ± 3 | +23 ± 3 |
| F.O=C(O)C(=CF)C(=O)O | 272 ± 3 | +83 ± 3 |
| O=C(O)/C=C/F.O=C(O)F | 299 ± 3 | +81 ± 3 |

O=C(O)C(C(=O)O)c1ccc(C(F)(F)F)cc1

| product | barrier (kJ/mol) | reaction energy (kJ/mol) |
|---|---|---|
| O=C=O.OC(O)=Cc1ccc(C(F)(F)F)cc1 | 124 ± 5 | +51 ± 5 |

O=C(O)C(C(=O)O)C(F)(F)F

| product | barrier (kJ/mol) | reaction energy (kJ/mol) |
|---|---|---|
| O=C=O.OC(O)=CC(F)(F)F | 123 ± 3 | +32 ± 3 |
| O=C(O)O/C(O)=C\C(F)(F)F | 285 ± 3 | +86 ± 3 |
| F.O=C(O)C(C(=O)O)=C(F)F | 294 ± 3 | +114 ± 3 |
| O.O=C=C(C(=O)O)C(F)(F)F | 296 ± 3 | +118 ± 3 |
| O=C(O)C=C(F)F.O=C(O)F | 316 ± 3 | +108 ± 3 |

O=C(O)C(Br)C(=O)O

| product | barrier (kJ/mol) | reaction energy (kJ/mol) |
|---|---|---|
| O=C=O.OC(O)=CBr | 127 ± 2 | +46 ± 2 |
| O.O=C=CBr.O=C=O | 201 ± 2 | +123 ± 2 |
| O.O=C1OC(=O)C1Br | 231 ± 2 | +121 ± 2 |
| O=C(O)C(Br)=C(O)O | 265 ± 2 | +16 ± 2 |
| O=C(O)O/C(O)=C/Br | 273 ± 2 | +86 ± 2 |
| O=C1OC(O)(O)C1Br | 302 ± 2 | +83 ± 2 |

CC(=O)CC(C(=O)O)C(=O)O

| product | barrier (kJ/mol) | reaction energy (kJ/mol) |
|---|---|---|
| CC(=O)CC=C(O)O.O=C=O | 132 ± 2 | +69 ± 2 |
| C[C@]1(O)C[C@H](C(=O)O)C(=O)O1 | 189 ± 2 | -11 ± 2 |
| CC1=CC(C(=O)O)C(O)(O)O1 | 213 ± 2 | +59 ± 2 |
| C=C1CC(C(=O)O)C(O)(O)O1 | 236 ± 2 | +69 ± 2 |
| C/C(O)=C/C(C(=O)O)C(=O)O | 300 ± 2 | +42 ± 2 |
| C=C(O)CC(C(=O)O)C(=O)O | 301 ± 2 | +53 ± 2 |
| CC(=O)CC(=C=O)C(=O)O.O | 316 ± 2 | +131 ± 2 |
| CC(=O)CCC(=O)O.O=C=O | 328 ± 2 | -34 ± 2 |

CC(=O)NC(C(=O)O)C(=O)O

| product | barrier (kJ/mol) | reaction energy (kJ/mol) |
|---|---|---|
| CC(=O)NC(C(=O)O)=C(O)O | 116 ± 3 | +39 ± 3 |
| CC(=O)NC=C(O)O.O=C=O | 133 ± 3 | +46 ± 3 |
| CC1=NC(C(=O)O)C(O)(O)O1 | 204 ± 3 | +61 ± 3 |
| C=C1NC(C(=O)O)C(O)(O)O1 | 258 ± 3 | +130 ± 3 |